Substituent effects on [R]COC with hydroxyborane, calculated (gas phase, no zero-point energy; reactants and products apart; closed-shell steps only; lowest routes found; machine-learned potential, ±0.5 kcal/mol)

R = acetoxy: BO.COCOC(C)=O → COBO.COC(C)=O

| R | barrier (kcal/mol) | reaction energy (kcal/mol) |
|---|---|---|
| tert-butyl | 59.8 | -49.1 |
| difluoromethyl | 58.8 | -52.9 |
| methylthio | 37.2 | -47.6 |
| acetoxy | 54.0 | -44.2 |
| cyano | 57.6 | -54.6 |
| chloro | 61.2 | -46.2 |